Isomers by computed energy, kcal/mol (gas phase, no zero-point energy; best shapes found; ±0.5 kcal/mol)

| isomer | energy |
|---|---|
| C=C[C@@H]1COC[C@H](C)OC1=O | 0.0 |
| C=CC(CO/C=C/C)C(=O)O | 2.0 |
| C=CC(CO/C=C/C)=C(O)O | 18.7 |
| C/C=C/OCC1=CCOC1O | 19.3 |

| isomer | energy |
|---|---|
| CSCCC(F)(F)Cl | 0.0 |
| CSCC(Cl)C(F)F | 3.2 |
| CSCC(F)(Cl)CF | 8.6 |

| isomer | energy |
|---|---|
| CC(=O)C(N)PN | 0.0 |
| C[C@@]1(N)OP[C@H]1N | 7.1 |
| CC(=[NH2+])C(N)P[O-] | 9.5 |
| CC(N)(C=N)OP | 14.0 |

| isomer | energy |
|---|---|
| O=C(F)C#[N+][O-] | 0.0 |
| O=C=C(F)N=O | 27.5 |
| O=NOC#CF | 76.0 |